Easiest reactions found, calculated (gas phase, electronic energies; products apart; closed-shell steps only)

reactant: O=C1CC12C=CC2
product: C=C/C=C1/CC1=O
reaction energy: -5.8 ± 0.3 kcal/mol
barrier: 33.6 ± 0.4 kcal/mol

reactant: O=C1CC12C=CC2
product: CC(=O)C1=CC=C1
reaction energy: +3.2 ± 0.3 kcal/mol
barrier: 54.4 ± 0.3 kcal/mol

reactant: CC(C)OC1(C#N)OCCO1
product: C=CC.N#CC1(O)OCCO1
reaction energy: +18.8 ± 0.8 kcal/mol
barrier: 62.7 ± 0.8 kcal/mol

reactant: CC(C)OC1(C#N)OCCO1
product: CC(C)=O.N=C=C1OCCO1
reaction energy: +44.3 ± 0.8 kcal/mol
barrier: 63.1 ± 0.8 kcal/mol

reactant: CC(C)OC1(C#N)OCCO1
product: O=C1OCCO1.[C-]#[N+]C(C)C
reaction energy: +1.8 ± 0.8 kcal/mol
barrier: 64.6 ± 0.8 kcal/mol

reactant: CC(C)OC1(C#N)OCCO1
product: CC(C)OC(=O)C#N.CC=O
reaction energy: -4.1 ± 0.8 kcal/mol
barrier: 67.3 ± 0.8 kcal/mol

reactant: CC(C)OC1(C#N)OCCO1
product: CC(C)OCCOC(=O)C#N
reaction energy: -4.8 ± 0.8 kcal/mol
barrier: 73.7 ± 0.8 kcal/mol

reactant: CC(C)OC1(C#N)OCCO1
product: CC(C)OC(=C=N)OCC=O
reaction energy: +41.9 ± 0.8 kcal/mol
barrier: 75.3 ± 0.8 kcal/mol

reactant: CC(C)OC1(C#N)OCCO1
product: CC(C)O[C@]12[C]N[C@H](CO1)O2
reaction energy: +39.9 ± 0.8 kcal/mol
barrier: 84.0 ± 0.8 kcal/mol

reactant: CC(C)OC1(C#N)OCCO1
product: CC(C)OC(C#N)OCC=O
reaction energy: +10.8 ± 0.8 kcal/mol
barrier: 84.8 ± 2.2 kcal/mol

reactant: CC(C)OC1(C#N)OCCO1
product: CC1CC(=N)C2(OCCO2)O1
reaction energy: -7.9 ± 0.8 kcal/mol
barrier: 90.8 ± 0.8 kcal/mol

reactant: NC/C(=C/O)CNC=O
product: C=C(C=O)CN.NC=O
reaction energy: +14.7 ± 0.6 kcal/mol
barrier: 46.1 ± 0.7 kcal/mol

reactant: NC/C(=C/O)CNC=O
product: NCC(C=O)CNC=O
reaction energy: -5.2 ± 0.6 kcal/mol
barrier: 47.3 ± 0.6 kcal/mol

reactant: NC/C(=C/O)CNC=O
product: C=C(CN)C(O)OC=N
reaction energy: +16.7 ± 0.6 kcal/mol
barrier: 56.8 ± 0.6 kcal/mol

reactant: NC/C(=C/O)CNC=O
product: N/C=C(\C=O)CNCO
reaction energy: +12.5 ± 0.6 kcal/mol
barrier: 70.0 ± 0.6 kcal/mol

reactant: NCC1C=C=C(Br)C(F)=NO1
product: FC1=C(Br)C2=CC(C[NH2+]2)O[N-]1
reaction energy: +21.8 ± 0.8 kcal/mol
barrier: 24.1 ± 0.8 kcal/mol

reactant: NCC1C=C=C(Br)C(F)=NO1
product: NC/C=C/C1=C(Br)C1(F)N=O
reaction energy: +13.8 ± 0.8 kcal/mol
barrier: 34.5 ± 0.8 kcal/mol

reactant: NCC1C=C=C(Br)C(F)=NO1
product: NC/C=C\C1=C(Br)C1(F)N=O
reaction energy: +15.5 ± 0.8 kcal/mol
barrier: 35.4 ± 0.8 kcal/mol

reactant: NCC1C=C=C(Br)C(F)=NO1
product: NCC1C#CC(Br)=C(F)NO1
reaction energy: +16.3 ± 0.8 kcal/mol
barrier: 55.1 ± 0.8 kcal/mol

reactant: C[Si](C)(C)O/C=C\C(=O)O
product: C[Si](C)(C)O/C(O)=C\C=O
reaction energy: +10.6 ± 0.7 kcal/mol
barrier: 17.8 ± 0.7 kcal/mol

reactant: C[Si](C)(C)O/C=C\C(=O)O
product: C[Si](C)(C)OC1C=C(O)O1
reaction energy: +38.1 ± 0.7 kcal/mol
barrier: 54.6 ± 0.7 kcal/mol

reactant: C[Si](C)(C)O/C=C\C(=O)O
product: C[SiH](C)C.O=C=CC(=O)O
reaction energy: +45.1 ± 0.7 kcal/mol
barrier: 70.5 ± 0.7 kcal/mol

reactant: C[Si](C)(C)O/C=C\C(=O)O
product: C[Si](C)(C)OC=C=C(O)O
reaction energy: +45.0 ± 0.7 kcal/mol
barrier: 75.3 ± 0.7 kcal/mol

reactant: C[Si](C)(C)O/C=C\C(=O)O
product: CC(=O)/C=C\O[Si](C)(C)O
reaction energy: -15.7 ± 0.7 kcal/mol
barrier: 80.0 ± 0.7 kcal/mol

reactant: C=C/C=C/O[Si](C)(C)C
product: C[Si](C)(C)OC1C=CC1
reaction energy: +13.6 ± 0.6 kcal/mol
barrier: 40.3 ± 0.6 kcal/mol

reactant: C=C/C=C/O[Si](C)(C)C
product: C=CC=C=O.C[SiH](C)C
reaction energy: +49.0 ± 0.6 kcal/mol
barrier: 71.5 ± 0.6 kcal/mol

reactant: C=C/C=C/O[Si](C)(C)C
product: C#CC=C.C[Si](C)(C)O
reaction energy: +30.3 ± 0.6 kcal/mol
barrier: 84.2 ± 0.6 kcal/mol